Calculated reactions, lowest barriers found (gas phase, no zero-point energy; reactants and products apart)

From COCC1(Cl)CNN1

| product | reaction energy (kJ/mol) | barrier (kJ/mol) |
|---|---|---|
| COCC1=NNC1.Cl | 51 ± 2 | 119 ± 2 |
| CO/C=C1/CNN1.Cl | 90 ± 2 | 130 ± 2 |


From C/C=C(\F)S

| product | reaction energy (kJ/mol) | barrier (kJ/mol) |
|---|---|---|
| CC=C=S.F | 46 ± 1 | 201 ± 1 |
| CCC(F)=S | -46 ± 1 | 217 ± 1 |
| C[C@@H]1S[C@H]1F | -13 ± 1 | 231 ± 8 |


From C/C=C/OCC

| product | reaction energy (kJ/mol) | barrier (kJ/mol) |
|---|---|---|
| C=C.CCC=O | 43 ± 1 | 212 ± 1 |
| CCC(C)C=O | -66 ± 1 | 312 ± 8 |
| CCC1CCO1 | 17 ± 1 | 415 ± 1 |


From NCC1=CC1=O.O=C1C(F)N1O

| product | reaction energy (kJ/mol) | barrier (kJ/mol) |
|---|---|---|
| NCC1=C(O)[C@@H]1ON1C(=O)[C@H]1F | -29 ± 4 | 126 ± 4 |


From O=C[B-]12CC3CN1[O+]32

| product | reaction energy (kJ/mol) | barrier (kJ/mol) |
|---|---|---|
| C=CCN1OB1C=O | -67 ± 2 | 63 ± 2 |
| O=CB1OC2CN1C2 | -206 ± 2 | 85 ± 9 |


From CCC(/N=C/O)OC

| product | reaction energy (kJ/mol) | barrier (kJ/mol) |
|---|---|---|
| CCC(NC=O)OC | -53 ± 2 | 151 ± 2 |
| O.[C-]#[N+]C(CC)OC | 97 ± 2 | 333 ± 2 |